Loss of ketene, calculated barrier and reaction energy (electronic energies, gas phase; products apart; closed-shell steps only; from a machine-learned potential)

(barrier, reaction energy; eV)
C=C(O)C(=O)N=O | C=C=O.O=C=NO | 2.00 ± 0.09 | 0.17 ± 0.09
C=C(O)OC(C)F | C=C=O.CC(O)F | 2.14 ± 0.02 | 0.48 ± 0.02
CC(=O)CC(=O)COCF | C=C(O)COCF.C=C=O | 2.61 ± 0.03 | 1.65 ± 0.03
CC(=O)OC1=C(C)CC1 | C=C=O.CC1=C(O)CC1 | 3.11 ± 0.02 | 1.53 ± 0.02